Computed reactions and their energies (gas phase, electronic energies; products apart; closed-shell steps only)

# N#Cc1ccc(CCCN)cc1
- N#CC1=C[C@@H]2NCCC[C@H]2C=C1: energy change 86 ± 4 kJ/mol
- N#CC1=CCC2=CC1NCCC2: energy change 219 ± 4 kJ/mol
- N#CC1=CC=C2CCCNC1C2: energy change 124 ± 4 kJ/mol
- C=N.CCc1ccc(C#N)cc1: energy change 93 ± 4 kJ/mol

* * *

# C=C(C)CCCC
- C=C(C)C.C=CC: energy change 94 ± 1 kJ/mol  (loss of propene)
- CCC[C@@H]1C[C@@H]1C: energy change 34 ± 1 kJ/mol
- CC1(C)CCCC1: energy change -63 ± 1 kJ/mol
- CC1CCC1(C)C: energy change 9 ± 1 kJ/mol
- CC1CCCCC1: energy change -82 ± 1 kJ/mol

* * *

# [SiH3]CCCc1ccncc1
- C1=NC2C=C(C1)CCC[SiH2]2: energy change 113 ± 3 kJ/mol
- C=C1C=CN=CC1.C=C[SiH3]: energy change 232 ± 3 kJ/mol
- [SiH3][C@@H]1CCC2=CCN=C[C@H]21: energy change 81 ± 3 kJ/mol

* * *

# C=CCCCC#N
- C1=CCCCCN=1: energy change 119 ± 2 kJ/mol
- C=C=N.C=CC=C: energy change 200 ± 2 kJ/mol  (loss of butadiene)
- C1CCC2N=C2C1: energy change 116 ± 2 kJ/mol
- C=CCCC1C=N1: energy change 190 ± 2 kJ/mol
- C[C@@H]1CC[C@H]1C#N: energy change 6 ± 2 kJ/mol
- N#CC1CCCC1: energy change -64 ± 2 kJ/mol
- C=CCCC=C=N: energy change 118 ± 2 kJ/mol
- C=CC1CCC1=N: energy change 91 ± 2 kJ/mol
- [C-]#[N+]C(C)CC=C: energy change 88 ± 2 kJ/mol

* * *

# CS(=O)(=O)CCCOc1ccccc1
- C=S(=O)(O)CCCOc1ccccc1: energy change 194 ± 4 kJ/mol  ([1,3] hydrogen shift)
- CS(=O)(=O)C[C@@H]1COC2=CCC=C[C@H]21: energy change 74 ± 4 kJ/mol
- CS(=O)(=O)CCC=O.c1ccccc1: energy change 32 ± 4 kJ/mol

* * *

# CC#CCCCc1cccs1
- C=C=CC.C=Cc1cccs1: energy change 106 ± 3 kJ/mol
- CC1=C=CCC[C@@H]2SC=C[C@@H]12: energy change 76 ± 3 kJ/mol
- C=C1CC=CS1.C=CC#CC: energy change 183 ± 3 kJ/mol
- CC#CCCCc1cc[c-][sH+]1: energy change 342 ± 3 kJ/mol  ([1,2] hydrogen shift)
- CC#CCCC=C=C/C=C\S: energy change 206 ± 3 kJ/mol